Easiest reactions found, calculated (gas phase, electronic energies; relative to separate molecules; products apart, ions in contact; closed-shell steps only)

product, reaction energy, barrier (eV)

**Cc1cc(O)c(C#N)[nH]1**
CC1C=C(O)C(C#N)=N1	0.77 ± 0.03	2.06 ± 0.03  ([1,5] hydrogen shift)
CC1=CC(=O)C(=C=N)N1	1.16 ± 0.03	2.18 ± 0.03  ([1,5] hydrogen shift)
CC1=NC(C#N)C(O)=C1	0.67 ± 0.03	2.29 ± 0.03  ([1,5] hydrogen shift)
CC1=[NH+]C(C#N)=C([O-])C1	1.00 ± 0.03	3.41 ± 0.03  ([1,3] hydrogen shift)
CC1=NC(=C=N)C(O)=C1	1.36 ± 0.03	3.72 ± 0.03  (hydrogen shift)
C=C1C=C(O)[C-](C#N)[NH2+]1	2.45 ± 0.03	4.26 ± 0.03  ([1,3] hydrogen shift)
**C#CC(=C=S)C#CC**
C#CC1=C(S)C1=C=C	1.43 ± 0.02	2.26 ± 0.03
CC#CC1=C=CS[C]1	1.50 ± 0.03	2.93 ± 0.02  (ring closure (ring of 5))
C#CC(=C=C=C)C=S	0.22 ± 0.02	3.14 ± 0.03  ([1,5] hydrogen shift)
**C/C(=C\N)CC=S**
C[C@]1(C=N)C[C@H]1S	0.19 ± 0.02	1.46 ± 0.02
C/C(C=[NH2+])=C/C[S-]	1.14 ± 0.02	1.57 ± 0.02  ([1,2] hydrogen shift)
C=C1CCSC1N	-0.59 ± 0.02	2.30 ± 0.02
CC(/C=C/S)=C\N	-0.17 ± 0.02	2.38 ± 0.02  ([1,3] hydrogen shift)
C=C(C)C(N)C=S	0.15 ± 0.02	2.51 ± 0.02  ([1,3] shift of a group)
**F/C(Br)=C/C=S**
FC1(Br)C=CS1	0.29 ± 0.02	1.45 ± 0.02  (ring closure (ring of 4))
FC(Br)=C=CS	0.90 ± 0.02	2.66 ± 0.02  ([1,3] hydrogen shift)
F.S=CC#CBr	1.43 ± 0.02	3.74 ± 0.02  (loss of hydrogen fluoride)
**C=C(C)C(C)(SC)/C(C)=C/F**
C=S.CC(C)=C(C)/C(C)=C/F	1.04 ± 0.03	1.87 ± 0.03
C=C1C[C@H](F)[C@@H](C)[C@]1(C)SC	-0.79 ± 0.03	2.99 ± 0.09
C=C1C[C@H](F)[C@@H](C)[C@@]1(C)SC	-0.88 ± 0.03	3.05 ± 0.09
C=C1[C@H](F)C[C@@H](C)[C@@]1(C)SC	-0.83 ± 0.03	3.11 ± 0.09
**C[C@]1(C(N)=O)C([SiH3])=C[C@]1(C)O**
C/C(C(N)=O)=C([SiH3])\C=C(/C)O	-0.53 ± 0.03	1.15 ± 0.03  (ring opening)
CC1=C([SiH3])CC1(C)O.N=C=O	0.74 ± 0.03	2.82 ± 0.03  (loss of isocyanic acid)
C[C@]12O[C@H]1[C@H]([SiH3])[C@]2(C)C(N)=O	0.52 ± 0.03	3.10 ± 0.03
C=C([SiH3])C(C)(C(C)=O)C(N)=O	-0.63 ± 0.03	3.25 ± 0.03
C[C@H](O)/C=C(/[SiH3])[C@]1(C)OC1=N	1.23 ± 0.04	3.34 ± 0.03
**C1=CN2[SiH2]CCC2C1**
[SiH3]CCC1C=CC=N1	1.12 ± 0.02	2.92 ± 0.02
C1=N[SiH2]CC[C@H]2C[C@@H]12	0.77 ± 0.02	3.05 ± 0.09  ([1,3] shift of a group)
C1=C/C[SiH2]/N=C/CC/1	1.09 ± 0.02	3.11 ± 0.02
C1=C\CCC[SiH2]\N=C/1	0.50 ± 0.02	3.45 ± 0.03
C1=C\CC[SiH2]/N=C\C/1	0.56 ± 0.02	3.50 ± 0.03
C1=C[NH+]2[SiH2]C[CH-]C2C1	3.48 ± 0.03	3.60 ± 0.03  (hydrogen shift)
C1=N\[SiH2]CC/C=C/C/1	0.81 ± 0.02	3.81 ± 0.02
**CCC(=S)CS.COOC=O**
CCC(=[SH+])CS.C[O-].O=C=O	-0.47 ± 0.09	1.37 ± 0.09  (loss of methoxide)
CC[C-](CS)[S+](OC)OC=O	-1.28 ± 0.03	1.69 ± 0.09